Reactions found by calculation (electronic energies, gas phase; products apart; closed-shell steps only)

reactant: C1OOC[N:3]([NH:2][CH3:1])C1=[S:4]
product: C1OOC[N:3]=C1[SH:4].[CH2:1]=[NH:2]
bonds: broken C1–H5, N2–N3; formed S4–H5
barrier: 46.5 ± 0.6 kcal/mol
reaction energy: 8.7 ± 0.7 kcal/mol

reactant: CNN1C(=S)C[O:3][O:2][CH2:1]1
product: CNN1C(=S)C[O:3][CH:1]1[OH:2]
bonds: broken C1–H4, O2–O3; formed C1–O3, O2–H4
barrier: 66.5 ± 0.6 kcal/mol
reaction energy: -63.4 ± 0.6 kcal/mol

reactant: CC(=O)C#[C:1]/C=N\[OH:2]
product: CC([O-])=C=[CH:1]C=[N+]=[O:2]
bonds: broken O2–H3; formed C1–H3
barrier: 45.1 ± 0.6 kcal/mol
reaction energy: 38.4 ± 2.1 kcal/mol

reactant: CC(=O)C#C/C=[N:1]\[OH:2]
product: CC(=O)C#C/C=[NH+:1]\[O-:2]
bonds: broken O2–H3; formed N1–H3
barrier: 56.6 ± 0.6 kcal/mol
reaction energy: 8.7 ± 0.6 kcal/mol

reactant: CC(C#C/[CH:2]=N\O)=[O:1]
product: CC(=C=C=[C:2]=NO)[OH:1]
bonds: broken C2–H3; formed O1–H3
barrier: 68.1 ± 0.6 kcal/mol
reaction energy: 29.0 ± 0.6 kcal/mol

reactant: O/N=C\C#CC([CH3:1])=[O:2]
product: O/N=C\C#CC(=[CH2:1])[OH:2]
bonds: broken C1–H3; formed O2–H3
barrier: 69.2 ± 0.6 kcal/mol
reaction energy: 8.5 ± 0.6 kcal/mol